Calculated relative energies of isomers, eV (gas phase, no zero-point energy; best shapes found; machine-learned potential, ±0.03 eV)

C=C(N)/C=C(\C=C=O)C(=O)Cl  0.00
CC(N)=C=C(C=C=O)C(=O)Cl  0.69
NC1=C(/C(=C\C=O)C(=O)Cl)C1  1.28
CC(=N)C1=C(C=C=O)C1(O)Cl  1.74
C/C(N)=C1\C(=C=C=O)C1(O)Cl  2.33

---

CCC(C)C#CC(=O)[SiH3]  0.00
C=CC(C)C=C=C(O)[SiH3]  0.31
C=C[C@@H](C)C#C[C@H](O)[SiH3]  0.57
C[C@H]1C(=C=C(O)[SiH3])[C@@H]1C  0.82

---

S=C1CNCCN1CBr  0.00
SC1=CNCCN1CBr  0.34
C=CN(CBr)/C(S)=C\N  0.88
C=CNC/C(S)=N/CBr  0.98
[S-]C1=CNCC[NH+]1CBr  1.53
[CH2-]/[N+](CBr)=C(S)\C=N/C  2.61

---

N=CCC1(C=O)NC1=O  0.00
N#CC1(C=O)CCNO1  0.50
N=C1ONCCC1=C=O  0.55
O=CC12CCNOC1=N2  2.23

---

C[SiH2]C1=CNC(=O)C1CN  0.00
C[SiH2]/C(=C/N)C(=C=O)CN  1.33
C[SiH2]/C(C=N)=C(/C=O)CN  1.48
C[SiH2]C(=C=N)/C(=C\O)CN  1.79
C[SiH2][C@]12N[C@H]1OC=C2CN  2.07
C[SiH2]C1(/C(=C\O)CN)C=N1  2.85

---

C=C1SC(=O)C2CN12  0.00
C=C=N/C=C/C(=O)S  0.41
C=C=NCC1SC1=O  0.88
O=C=CCN=C=CS  1.05
C#CN1CC1C(=O)S  1.82
C#CN1CC1C(O)=S  1.86
O=C1SC[C]N2CC12  2.14